Loss of carbon monoxide, calculated (electronic energies, gas phase; products apart, ions in contact; closed-shell steps only; ±2 kJ/mol)

(barrier, reaction energy; kJ/mol)
CC(COC1CC1)OC=O>>CC(O)COC1CC1.[C-]#[O+]  297  +46
CCC(C)OCPCSC=O>>CCC(C)OCPCS.[C-]#[O+]  242  +22
C#C/C(C)=N\OC=O>>C#C/C(C)=N\O.[C-]#[O+]  268  +24
COP(C)(=O)OCCC(=O)O>>COP(C)(=O)OCCO.[C-]#[O+]  475  +96
C=[N+](CCC(=O)O)COC>>C=[N+](CCO)COC.[C-]#[O+]  500  +117
CB(C)CCC(=O)O>>CB(C)CCO.[C-]#[O+]  465  +126
O=C(F)C1(Br)CCC1>>FC1(Br)CCC1.[C-]#[O+]  389  +60
CC/C=N/C(O)=C=O>>CCCN=C=O.[C-]#[O+]  192  -157